Calculated reaction energies (gas phase, electronic energies; products apart; ±0.6 kcal/mol)

{"reactant": "C=NC1(CC)CC1=O", "reactions_kcal_mol": [{"product": "C=C1OCN=C1CC", "reaction_energy": -38.6, "type": "[3,3] sigmatropic shift"}, {"product": "C=NC(=C)CC.[C-]#[O+]", "reaction_energy": -21.4, "type": "retro-[2+1] cycloaddition"}]}

{"reactant": "BCC(=C=C)OC(CC)NC", "reactions_kcal_mol": [{"product": "BCC(=O)C=C.CC/C=N\\C", "reaction_energy": -7.2}]}

{"reactant": "CNCC(C)(F)CP", "reactions_kcal_mol": [{"product": "CNC/C(C)=C/P.F", "reaction_energy": 16.7, "type": "loss of hydrogen fluoride"}, {"product": "C=C(CP)CNC.F", "reaction_energy": 18.0, "type": "loss of hydrogen fluoride"}, {"product": "C=NC.CC(F)CP", "reaction_energy": 21.7}]}

{"reactant": "CCC(C)(N)N(CO)OC", "reactions_kcal_mol": [{"product": "C=O.CCC(C)(N)NOC", "reaction_energy": 18.8, "type": "loss of formaldehyde"}, {"product": "CCC(C)(N)/N=C/O.CO", "reaction_energy": -28.5, "type": "loss of methanol"}, {"product": "CC.CON(CO)C(C)=N", "reaction_energy": 10.2, "type": "loss of ethane"}]}